Lowest calculated barriers found (gas phase, no zero-point energy; reactants and products apart; closed-shell steps only)

From C=C=N/C=C/C.CN(O)C(=N)N

| product | barrier (kcal/mol) | reaction energy (kcal/mol) | kind |
|---|---|---|---|
| C=C/N=C/C(C)/N=C(\N)N(C)O | 69 ± 1 | -28 ± 1 | addition |


From OC/N=C1\CN=CSC1

| product | barrier (kcal/mol) | reaction energy (kcal/mol) | kind |
|---|---|---|---|
| C=O.N=C1CN=CSC1 | 45 ± 1 | 16 ± 1 | loss of formaldehyde |
| C=NC1=CN=CSC1.O | 62 ± 1 | 10 ± 1 | loss of water |


From N#CC1CN(O)CC(=O)O1

| product | barrier (kcal/mol) | reaction energy (kcal/mol) | kind |
|---|---|---|---|
| C=C(O)OC(C#N)CN=O | 53 ± 1 | 38 ± 1 |  |
| N#CC1CN=CC(=O)O1.O | 57 ± 1 | -23 ± 1 | loss of water |
| N#CC1C=NCC(=O)O1.O | 61 ± 1 | -22 ± 1 | loss of water |
| N#C/C=C/N(O)CC(=O)O | 71 ± 1 | -7 ± 1 |  |
| N#CC(=O)CN(O)CC=O | 73 ± 1 | 19 ± 1 |  |
| CC(=O)OC(C#N)CN=O | 114 ± 1 | 11 ± 1 |  |


From C=CCSCNC

| product | barrier (kcal/mol) | reaction energy (kcal/mol) | kind |
|---|---|---|---|
| C=CC.CNC=S | 43 ± 1 | 2 ± 1 | loss of propene |
| C=CCS.C=NC | 49 ± 1 | 20 ± 1 |  |
| CN1CCCSC1 | 57 ± 1 | -15 ± 1 |  |
| C=CC=S.CNC | 58 ± 1 | 20 ± 1 | loss of dimethylamine |
| CC1CSCN1C | 64 ± 1 | -16 ± 1 |  |


From C=CC1(S)CC(C)=C1N

| product | barrier (kcal/mol) | reaction energy (kcal/mol) | kind |
|---|---|---|---|
| C=C/C(S)=C(\N)C(=C)C | 37 ± 1 | -5 ± 1 | ring opening |
| C=C[C@@]12C[C@@H](C)[C@]1(N)S2 | 41 ± 1 | -1 ± 1 |  |
| C/C=C(\S)CC(C)=C=N | 49 ± 1 | 1 ± 1 |  |
| CC1=C(N)C(C)C(=S)C1 | 54 ± 1 | -29 ± 1 |  |
| C/C=C(/S)CC(C)=C=N | 60 ± 1 | 1 ± 1 |  |
| C=CC(=S)C(N)=C(C)C | 62 ± 1 | -9 ± 1 |  |
| C=CC(S)CC(C)=C=N | 89 ± 1 | 4 ± 1 |  |


From C=N/N=C1/CO1.C=NC(S)CO

| product | barrier (kcal/mol) | reaction energy (kcal/mol) | kind |
|---|---|---|---|
| CN(C/N=C(\S)CO)/N=C1/CO1 | 31 ± 1 | -23 ± 1 | addition |
| C=NC(S)COCN/N=C1/CO1 | 47 ± 1 | -10 ± 1 | addition |


From CO/N=C(\N)O.PCS/C=C\S

| product | barrier (kcal/mol) | reaction energy (kcal/mol) | kind |
|---|---|---|---|
| CON(C(N)=O)C(S)CSCP | 26 ± 1 | -26 ± 1 | addition |


From NC=C=C=CCCCO

| product | barrier (kcal/mol) | reaction energy (kcal/mol) | kind |
|---|---|---|---|
| N=CC=C=CCCCO | 52 ± 1 | -11 ± 1 | [1,3] hydrogen shift |
| NC=C=CC1CCCO1 | 55 ± 1 | -14 ± 1 |  |
| NC=C=C1CCCCO1 | 61 ± 2 | -18 ± 1 |  |
| NCC#C[C@@H]1C[C@H]1CO | 79 ± 1 | 2 ± 1 |  |